Calculated reactions, lowest barriers found (gas phase, no zero-point energy; reactants and products apart; closed-shell steps only; machine-learned potential)

Start: CCN1CCC1NO
→ CCN1CCC1[NH2+][O-]: barrier 59.1 ± 0.6 kcal/mol, ΔE 19.8 ± 0.6 kcal/mol
→ CCN1CCC1=N.O: barrier 62.5 ± 0.6 kcal/mol, ΔE -36.2 ± 0.6 kcal/mol  (loss of water)
→ C=C.CC/N=C/NO: barrier 65.1 ± 2.1 kcal/mol, ΔE 11.8 ± 0.6 kcal/mol  (retro-[2+2] cycloaddition)
→ CCN1CCNC1O: barrier 69.9 ± 0.7 kcal/mol, ΔE -50.5 ± 0.6 kcal/mol
→ CCN(/C=N/O)CC: barrier 91.5 ± 0.6 kcal/mol, ΔE -16.1 ± 0.6 kcal/mol

---

Start: CC1C=C=COC1
→ C#C/C=C\C.C=O: barrier 37.5 ± 0.4 kcal/mol, ΔE 3.0 ± 0.3 kcal/mol  (retro-[4+2] cycloaddition)
→ C#CCC(C)C=O: barrier 48.0 ± 0.3 kcal/mol, ΔE -25.2 ± 0.3 kcal/mol
→ C#CCOCC=C: barrier 51.2 ± 0.3 kcal/mol, ΔE 0.8 ± 0.3 kcal/mol

---

Start: C[Si]1(F)CC1.F[C@H]1C[C@H]1[SiH3]
→ C[Si@H](F)CC[SiH2][C@@H]1C[C@@H]1F: barrier 36.1 ± 0.7 kcal/mol, ΔE -43.2 ± 0.7 kcal/mol
→ C[Si](C)(F)CC/C(F)=C/[SiH3]: barrier 63.6 ± 2.1 kcal/mol, ΔE -61.4 ± 0.7 kcal/mol

---

Start: N[C@H]1[C@H](O)[C@@H]1Cl
→ Cl.N/C=C/C=O: barrier 26.0 ± 0.4 kcal/mol, ΔE -13.7 ± 0.4 kcal/mol  (loss of hydrogen chloride)
→ Cl.N=C/C=C\O: barrier 30.4 ± 0.4 kcal/mol, ΔE -2.0 ± 0.4 kcal/mol  (loss of hydrogen chloride)
→ NC(O)/C=C\Cl: barrier 53.4 ± 0.4 kcal/mol, ΔE -13.3 ± 0.4 kcal/mol
→ Cl.NC1=CC1O: barrier 79.8 ± 0.4 kcal/mol, ΔE 29.3 ± 0.4 kcal/mol  (loss of hydrogen chloride)
→ NC1=CC1Cl.O: barrier 83.2 ± 0.5 kcal/mol, ΔE 22.8 ± 0.4 kcal/mol  (loss of water)

---

Start: CN(Cl)C1=CC1[SiH3]
→ C/N=C(Cl)/C=C\[SiH3]: barrier 23.4 ± 0.5 kcal/mol, ΔE -69.6 ± 0.5 kcal/mol
→ C/N=C(Cl)/C=C/[SiH3]: barrier 25.2 ± 0.6 kcal/mol, ΔE -70.2 ± 0.5 kcal/mol
→ C=NC1=CC1[SiH3].Cl: barrier 42.2 ± 2.1 kcal/mol, ΔE -8.1 ± 0.5 kcal/mol  (loss of hydrogen chloride)

---

Start: C/C=C1\SCCC1(C)C
→ C=CC(C)(C)/C(S)=C/C: barrier 76.4 ± 2.1 kcal/mol, ΔE 22.7 ± 0.6 kcal/mol
→ C=CC(C)(C)C(=S)CC: barrier 81.3 ± 0.7 kcal/mol, ΔE 22.0 ± 0.6 kcal/mol